Calculated relative energies of isomers, kcal/mol (electronic energies, gas phase; best shapes found; from a machine-learned potential)

COC(N)NC(=O)O < CONC(N)C(=O)O < CONC(N)=C(O)O < CON1C(N)C1(O)O
0.0, 48.8 ± 0.6, 69.4 ± 0.6, 80.5 ± 0.6

C=CC[SiH2]N < NC1C[SiH2]C1 < [NH3+]C1C[SiH-]C1
0.0, 21.4 ± 0.3, 72.7 ± 0.4

NC(CCl)C(=O)O < NCC(Cl)C(=O)O < NC(CCl)=C(O)O
0.0, 2.9 ± 0.5, 18.9 ± 0.5

C=NC(Cl)OCCO < CN(C=O)OCCCl < CN1OCCOC1Cl < C=CON(C)C(O)Cl
0.0, 10.4 ± 0.6, 20.9 ± 0.6, 24.8 ± 0.6

NC(=O)CCCS ≈ CCC(S)C(N)=O < CCC(S)C(=N)O < N=C(O)CCCS < CCC(N)(O)C=S < N[C@@]1(O)CC[C@H]1S
0.0, 0.0, 12.3 ± 0.5, 12.5 ± 0.5, 24.0 ± 0.5, 26.5 ± 0.5

C=NS[SiH2]CO < C=NOC[SiH2]S < CN1OC[SiH2]S1 < C/N=[S+]/[SiH2]C[O-] < C/N=[S+]\[SiH2]C[O-]
0.0, 19.5 ± 0.4, 27.4 ± 0.4, 59.5 ± 2.0, 60.8 ± 2.1